Calculated reaction path (electronic energies, gas phase; from a machine-learned potential, ±0.7 kcal/mol)

CC(C)C(S)[SiH2]NO → CC(C)C(S)N[SiH2]O

Start (Å)
C 0.73 -0.11 1.64
C 0.59 0.99 0.58
C 0.26 2.31 1.27
C -0.48 0.61 -0.46
S -0.54 1.96 -1.71
Si -0.14 -0.96 -1.43
N -0.42 -2.37 -0.44
O -0.46 -3.51 -1.33
H -0.22 -0.27 2.15
H 1.46 0.20 2.39
H 1.05 -1.05 1.21
H 1.54 1.09 0.06
H 1.02 2.55 2.01
H -0.70 2.25 1.78
H 0.21 3.14 0.56
H -1.46 0.57 0.04
H -1.30 1.33 -2.61
H -1.03 -0.98 -2.62
H 1.26 -0.98 -1.86
H -1.28 -2.40 0.10
H 0.24 -4.07 -0.98

Saddle point (Å), 45 kcal/mol above the start
C 0.85 -0.19 1.63
C 0.60 0.90 0.59
C 0.28 2.22 1.31
C -0.52 0.54 -0.39
S -0.49 1.72 -1.75
Si -0.19 -1.26 -1.44
N -0.79 -2.10 -0.09
O -0.16 -3.05 -1.77
H -0.07 -0.43 2.16
H 1.58 0.15 2.35
H 1.21 -1.11 1.17
H 1.51 1.04 0.01
H 1.10 2.50 1.97
H -0.62 2.10 1.92
H 0.11 3.03 0.61
H -1.49 0.57 0.10
H -1.65 1.38 -2.32
H -1.02 -0.95 -2.61
H 1.26 -0.99 -1.55
H -1.80 -2.28 -0.16
H 0.61 -3.50 -1.38

Product (Å), -71 kcal/mol from the start
C 0.66 -0.43 1.80
C 0.47 0.66 0.76
C 0.41 2.02 1.44
C -0.80 0.39 -0.05
S -1.03 1.78 -1.25
Si 0.16 -1.30 -2.09
N -0.79 -0.90 -0.71
O 0.34 -2.93 -2.14
H -0.17 -0.45 2.50
H 1.57 -0.25 2.37
H 0.74 -1.42 1.34
H 1.32 0.65 0.07
H 1.29 2.16 2.08
H -0.47 2.10 2.08
H 0.38 2.85 0.73
H -1.65 0.42 0.63
H -2.08 1.22 -1.87
H -0.47 -1.00 -3.39
H 1.43 -0.57 -1.95
H -1.67 -1.38 -0.63
H 0.70 -3.34 -1.36

Bond lengths, start to saddle to product (Å; atoms in order): C4–Si6 1.88, 2.11, 2.81; N7–O8 1.45, 2.04, 2.73; C4–N7 2.98, 2.67, 1.45; Si6–O8 2.57, 1.82, 1.64


CC[C@@H]1SC[C@]1(C)C(C)=O → C/C=C/SC/C(C)=C(\C)O

Start (Å)
C 2.11 -2.06 0.78
C 0.74 -1.45 0.55
C 0.82 -0.27 -0.39
S 1.72 1.20 0.24
C 0.23 1.95 -0.51
C -0.45 0.58 -0.71
C -0.98 0.34 -2.12
C -1.54 0.27 0.31
C -1.52 0.96 1.65
O -2.41 -0.54 0.05
H 2.06 -2.92 1.44
H 2.79 -1.34 1.23
H 2.55 -2.39 -0.16
H 0.06 -2.19 0.12
H 0.31 -1.14 1.50
H 1.28 -0.59 -1.33
H 0.46 2.43 -1.46
H -0.28 2.65 0.14
H -1.33 -0.69 -2.22
H -0.18 0.52 -2.84
H -1.81 1.00 -2.34
H -2.01 1.94 1.55
H -2.08 0.37 2.36
H -0.50 1.13 2.00

Saddle point (Å), 56 kcal/mol above the start
C 1.64 -2.52 0.16
C 1.12 -1.21 0.72
C 1.20 -0.04 -0.05
S 1.53 1.61 0.56
C 0.08 2.17 -0.41
C -0.59 0.82 -0.63
C -0.74 0.32 -2.04
C -1.33 0.26 0.41
C -1.63 0.98 1.69
O -1.44 -1.04 0.44
H 1.13 -3.37 0.62
H 2.71 -2.63 0.34
H 1.48 -2.57 -0.91
H -0.30 -1.34 0.57
H 1.18 -1.08 1.80
H 1.51 -0.19 -1.09
H 0.39 2.63 -1.35
H -0.51 2.89 0.16
H -1.01 -0.74 -2.03
H 0.18 0.45 -2.61
H -1.53 0.88 -2.55
H -1.95 2.01 1.52
H -2.39 0.44 2.23
H -0.72 1.01 2.30

Product (Å), +15 kcal/mol from the start
C 3.29 -1.92 -0.38
C 2.49 -0.89 0.35
C 2.04 0.23 -0.22
S 1.24 1.50 0.69
C -0.28 1.71 -0.31
C -1.21 0.53 -0.31
C -1.07 -0.47 -1.43
C -2.14 0.36 0.64
C -2.37 1.22 1.84
O -3.02 -0.69 0.63
H 2.80 -2.90 -0.32
H 4.28 -2.04 0.06
H 3.41 -1.66 -1.43
H -2.88 -1.21 -0.16
H 2.28 -1.06 1.40
H 2.23 0.44 -1.27
H 0.03 1.95 -1.32
H -0.74 2.60 0.11
H -1.07 -1.50 -1.06
H -0.12 -0.33 -1.95
H -1.87 -0.38 -2.17
H -1.60 1.97 1.96
H -3.34 1.70 1.78
H -2.37 0.59 2.73

Bond lengths, start to saddle to product (Å; atoms in order): C2–H14 1.09, 1.43, 5.41; C3–C6 1.56, 2.07, 3.27; O10–H14 2.97, 1.19, 0.96


CC[C@]1(C)CS[C@@]1(C)O → CCC(C)(CS)C(C)=O

Start (Å)
C 1.88 -1.19 -0.15
C 0.58 -1.12 0.65
C -0.20 0.20 0.56
C 0.71 1.39 0.81
C -1.40 0.12 1.53
S -2.58 -0.22 0.18
C -1.08 0.33 -0.75
C -0.75 -0.50 -1.97
O -1.20 1.65 -1.22
H 2.31 -2.19 -0.07
H 2.61 -0.48 0.22
H 1.72 -0.99 -1.21
H 0.83 -1.27 1.70
H -0.08 -1.94 0.37
H 1.43 1.52 0.00
H 1.26 1.24 1.74
H 0.14 2.31 0.89
H -1.34 -0.68 2.26
H -1.62 1.06 2.03
H -0.56 -1.54 -1.72
H -1.60 -0.45 -2.65
H 0.11 -0.07 -2.48
H -1.74 2.14 -0.60

Saddle point (Å), 37 kcal/mol above the start
C 1.75 -1.42 -0.05
C 0.39 -1.19 0.60
C -0.22 0.22 0.50
C 0.83 1.31 0.71
C -1.37 0.33 1.50
S -2.87 -0.20 0.60
C -0.88 0.48 -0.86
C -0.42 -0.16 -2.12
O -1.61 1.54 -1.01
H 2.04 -2.46 0.07
H 2.52 -0.81 0.42
H 1.76 -1.19 -1.12
H 0.51 -1.39 1.67
H -0.34 -1.91 0.24
H 1.61 1.29 -0.05
H 1.31 1.17 1.68
H 0.37 2.30 0.69
H -1.19 -0.32 2.36
H -1.50 1.35 1.87
H -0.29 -1.23 -1.98
H -1.13 0.04 -2.90
H 0.55 0.26 -2.40
H -2.40 1.31 -0.28

Product (Å), -6 kcal/mol from the start
C 1.70 -1.48 -0.09
C 0.34 -1.16 0.51
C -0.14 0.30 0.43
C 0.96 1.26 0.89
C -1.34 0.49 1.38
S -2.82 -0.48 0.97
C -0.61 0.77 -0.96
C -0.39 -0.08 -2.19
O -1.15 1.85 -1.06
H 1.91 -2.54 -0.00
H 2.50 -0.94 0.42
H 1.76 -1.22 -1.15
H 0.38 -1.41 1.58
H -0.43 -1.81 0.09
H 1.82 1.24 0.21
H 1.30 0.99 1.88
H 0.57 2.28 0.91
H -1.05 0.19 2.38
H -1.62 1.54 1.40
H -0.58 -1.13 -2.00
H -1.03 0.30 -2.98
H 0.65 0.02 -2.51
H -3.27 0.34 0.02

Changing bonds at start, saddle and product (Å; atoms numbered as listed): S6–C7 1.84, 2.57, 3.19; O9–H23 0.96, 1.10, 2.82; S6–H23 2.62, 1.81, 1.34